Computed reactions and their energies (gas phase, electronic energies; products apart; closed-shell steps only)

reactant: CCC[C:1](/C([OH:4])=[CH:5]\[SiH3])([SH:2])[Br:3]
product: CCC[C:1](C(=[O:4])[CH2:5][SiH3])=[S:2].[BrH:3]
bonds: broken C1-Br3, S2-H6, O4-H7; formed Br3-H7, C5-H6
reaction energy: 3.7 ± 0.7 kcal/mol

reactant: CCC[C:1](/C(O)=C\[SiH3])([SH:2])[Br:3]
product: CCC[C:1](/C(O)=C\[SiH3])=[S:2].[BrH:3]
bonds: broken C1-Br3, S2-H4; formed Br3-H4
reaction energy: 9.2 ± 0.8 kcal/mol

reactant: CCC[C:1]([SH:2])([Br:3])/[C:4](O)=[CH:5]\[SiH3]
product: CCC[C:1](=[S:2])[C:4](O)([Br:3])[CH2:5][SiH3]
bonds: broken C1-Br3, S2-H6; formed Br3-C4, C5-H6
reaction energy: -8.8 ± 0.7 kcal/mol

reactant: CCC[C:1](S)(/C(O)=C\[SiH3:3])[Br:2]
product: CCC/[C:1](S)=C(\O)C=[SiH2:3].[BrH:2]
bonds: broken C1-Br2, Si3-H4; formed Br2-H4
reaction energy: 30.9 ± 0.7 kcal/mol

reactant: CCCC(S)(Br)/C([OH:1])=[CH:2]\[SiH3]
product: CCCC(S)(Br)C(=[O:1])[CH2:2][SiH3]
bonds: broken O1-H3; formed C2-H3
reaction energy: -12.2 ± 0.7 kcal/mol

reactant: CC1=N[C@]2(CC1)[NH:1][C@H:2]2[NH:3]O
product: CC1=NC([NH2:1])(/[CH:2]=[N:3]/O)CC1
bonds: broken N1-C2, N3-H4; formed N1-H4
reaction energy: -22.3 ± 0.7 kcal/mol

reactant: CC1=N[C@:1]2(C[CH2:2]1)[C@@H](NO)[NH:3]2
product: CC1=[CH:2]C[C:1](C(NO)[NH2:3])=N1
bonds: broken C1-N3, C2-H4; formed N3-H4
reaction energy: -12.7 ± 0.7 kcal/mol

reactant: CC1=[N:1][C@:2]2(CC1)[C@@H](NO)[NH:3]2
product: CC(CC[C:2]1=[N:3]C1NO)=[NH:1]
bonds: broken N1-C2, N3-H4; formed N1-H4
reaction energy: 22.5 ± 0.7 kcal/mol

reactant: CC1=N[C@@]2(CC1)[NH:1][C@@H:2]2[NH:3][OH:4]
product: CC1=NC2(CC1)[NH2+:1][CH-:2]2.[NH:3]=[O:4]
bonds: broken C2-N3, O4-H5; formed N1-H5
reaction energy: 81.7 ± 2.1 kcal/mol

reactant: CC1=N[C@@:1]2([C@@H](NO)[NH:3]2)[CH2:2]C1
product: C/C(C[CH3:2])=N/[C:1]1=[N:3]C1NO
bonds: broken C1-C2, N3-H4; formed C2-H4
reaction energy: 24.8 ± 0.7 kcal/mol

reactant: CC(C)(C)/C(C(N)=[NH:1])=[C:2](\Cl)Br
product: CC(C)(C)C1=C(N)[NH:1][C:2]1(Cl)Br
bonds: formed N1-C2
reaction energy: 11.6 ± 0.8 kcal/mol

reactant: CC(C)(C)/C(=C(\Cl)Br)[C:1](=[NH:2])[NH2:3]
product: CC(C)(C)/C(=C(\Cl)Br)[C:1]#[N:2].[NH3:3]
bonds: broken C1-N3, N2-H4; formed N3-H4
reaction energy: 9.9 ± 0.8 kcal/mol

reactant: C[C:1](C)([CH3:2])/[C:3](C(N)=[NH:4])=C(\Cl)Br
product: C[C:1](C)=[CH2:2].NC(=[C:3]=C(Cl)Br)[NH2:4]
bonds: broken C1-C3, C2-H5; formed N4-H5
reaction energy: 40.8 ± 0.8 kcal/mol

reactant: CC(C)(C)/[C:1](C(=N)[NH2:2])=[C:3](\Cl)Br
product: CC(C)(C)[C@:1]1([C@H:3](Cl)Br)C(=N)[NH:2]1
bonds: broken N2-H4; formed C1-N2, C3-H4
reaction energy: 25.9 ± 0.8 kcal/mol

reactant: CC(C)(C)/[C:1](C(=N)[NH2:2])=[C:3](\Cl)Br
product: CC(C)(C)[C@@H:1]1C(=N)[NH:2][C@:3]1(Cl)Br
bonds: broken N2-H4; formed C1-H4, N2-C3
reaction energy: 1.3 ± 0.8 kcal/mol

reactant: CNC(C=[NH:2])=[C:1]=O
product: CNC1=C[NH:2][C:1]1=O
bonds: formed C1-N2
reaction energy: 2.4 ± 0.5 kcal/mol

reactant: C[NH:1]C(=C=O)C=[NH:2]
product: C[N-:1]C(=C=O)C=[NH2+:2]
bonds: broken N1-H3; formed N2-H3
reaction energy: 26.4 ± 2.1 kcal/mol

reactant: N=CC(N[CH3:1])=[C:2]=O
product: N=C/C([NH+]=[CH2:1])=[CH:2]\[O-]
bonds: broken C1-H3; formed C2-H3
reaction energy: 3.5 ± 0.6 kcal/mol

reactant: CN[C:1](=C=[O:2])[CH:3]=[NH:4]
product: CN[C:1]#C[OH:2].[CH:3]#[N:4]
bonds: broken C1-C3, N4-H5; formed O2-H5
reaction energy: 44.7 ± 0.5 kcal/mol

reactant: N=C[C:3](=C=[O:4])[NH:2][CH3:1]
product: N=C[C:3]#C[OH:4].[CH2:1]=[NH:2]
bonds: broken C1-H5, N2-C3; formed O4-H5
reaction energy: 47.9 ± 0.5 kcal/mol

reactant: O=[C:1]1CC[CH:2]=C(F)[O:3]1
product: O=[C:1]1CC[CH:2]1C(F)=[O:3]
bonds: broken C1-O3; formed C1-C2
reaction energy: 4.1 ± 0.6 kcal/mol

reactant: O=[C:1]1[CH2:2][CH2:3]C=C(F)[O:4]1
product: FC(C=[CH2:3])=[O:4].O=[C:1]=[CH2:2]
bonds: broken C1-O4, C2-C3
reaction energy: 26.9 ± 0.6 kcal/mol

reactant: O=[C:1]1[CH2:2]C[CH:3]=C(F)[O:4]1
product: O=[C:1]=[CH:2]C[CH2:3]C(F)=[O:4]
bonds: broken C1-O4, C2-H5; formed C3-H5
reaction energy: 3.9 ± 0.6 kcal/mol

reactant: O=[C:1]1C[CH2:2]C=C(F)[O:3]1
product: O=[CH:1]C/[CH:2]=C\C(F)=[O:3]
bonds: broken C1-O3, C2-H4; formed C1-H4
reaction energy: 5.5 ± 0.6 kcal/mol

reactant: FC1=CC[CH2:2]C(=[O:1])O1
product: FC1=CC[CH:2]=C([OH:1])O1
bonds: broken C2-H3; formed O1-H3
reaction energy: 18.5 ± 0.6 kcal/mol

reactant: O=[C:1]1[CH2:2][CH2:3]C=C(F)[O:4]1
product: O=[C:1]([CH3:2])/[CH:3]=C\C(F)=[O:4]
bonds: broken C1-O4, C2-C3, C3-H5; formed C1-C3, C2-H5
reaction energy: 2.5 ± 0.6 kcal/mol

reactant: C=[C:1]1C(CC)=C(C)[O:2]1
product: C=[C:1]=C(CC)C(C)=[O:2]
bonds: broken C1-O2
reaction energy: -14.3 ± 0.3 kcal/mol